[1,2] shift of a group, calculated (electronic energies, gas phase; closed-shell steps only; machine-learned potential)

(barrier, reaction energy; kJ/mol)
CC([CH+]Br)CO → C[CH+]C(Br)CO: 26 ± 2, 14 ± 2
COC(=O)/C(C#N)=C/C#N → [C-]#[N+]/C=C(\C#N)C(=O)OC: 249 ± 3, 90 ± 3
FCC1CC12C=C[CH+]C=C2 → FC[C@@H]1CC2=C[CH+]C=C[C@@H]21: 68 ± 3, 64 ± 3
CSC(F)Cl → C[S+](F)[CH-]Cl: 259 ± 1, 151 ± 1
C/N=N/PC(C)(S)SC → C/N=N/[PH](S)=C(C)SC: 229 ± 3, 68 ± 3
C=CC/C(O)=[O+]/C[Si](C)(C)C → C=CC[O+]([C]O)C[Si](C)(C)C: 373 ± 3, 274 ± 3
O=[N+]([O-])C(F)Cl → O=NOC(F)Cl: 258 ± 2, -38 ± 2
FC#CC(F)[SiH3] → F[C]/C([SiH3])=C\F: 169 ± 2, 64 ± 2
S=NC1OC[SiH2]1 → [S-][N+]1=COC[SiH2]1: 97 ± 9, -185 ± 9
N#C[C@@]1(F)SS[C@@H]1N → N#CC1(F)C(N)S1=S: 149 ± 9, 87 ± 2